[R]C[Si](C)(C)Cl with hydrogen bromide: computed barriers against R (electronic energies, gas phase; reactants and products apart; lowest routes found; ±0.5 kcal/mol)

R = mercapto: Br.C[Si](C)(Cl)CS → C.C[Si](Cl)(Br)CS

| R | barrier (kcal/mol) | reaction energy (kcal/mol) |
|---|---|---|
| H | 42.0 | -25.1 |
| acetyl | 43.3 | -24.2 |
| cyclobutyl | 44.9 | -25.4 |
| mercapto | 39.2 | -24.9 |
| bromo | 43.9 | -23.3 |